Easiest reactions found, calculated (gas phase, no zero-point energy; reactants and products apart; closed-shell steps only; machine-learned potential)

ON1CC[C@]2(F)C[C@]12F

| product | barrier (kcal/mol) | reaction energy (kcal/mol) | kind |
|---|---|---|---|
| CC1(F)CC[N+]([O-])=C1F | 48 ± 1 | -20 ± 1 |  |
| F[C@]12CC=N[C@@]1(F)C2.O | 56 ± 1 | -27 ± 1 | loss of water |
| F.ON1CCC2=CC21F | 83 ± 1 | 46 ± 1 | loss of hydrogen fluoride |
| F.ON1CCC2(F)C=C12 | 86 ± 1 | 49 ± 1 | loss of hydrogen fluoride |
| CC[C@]1(F)C[C@]1(F)N=O | 107 ± 1 | 12 ± 1 |  |

CCCP.FCC1C=CC1

| product | barrier (kcal/mol) | reaction energy (kcal/mol) | kind |
|---|---|---|---|
| CCCP[C@H]1CC[C@@H]1CF | 43 ± 1 | -30 ± 1 | addition |

CC1CCN(S)O1

| product | barrier (kcal/mol) | reaction energy (kcal/mol) | kind |
|---|---|---|---|
| CC(O)CCN=S | 36 ± 1 | -12 ± 2 |  |

O=C1SCCCC1C[SiH3]

| product | barrier (kcal/mol) | reaction energy (kcal/mol) | kind |
|---|---|---|---|
| C1CS[C@H]2O[SiH2]C[C@@H]2C1 | 46 ± 1 | -27 ± 1 |  |
| O=CC1CCCS[SiH2]C1 | 48 ± 1 | -12 ± 1 |  |
| O=CC(C[SiH3])CCC=S | 68 ± 1 | 29 ± 1 |  |
| O=C=C(C[SiH3])CCCS | 69 ± 1 | 30 ± 1 |  |
| C=CCC(C[SiH3])C(O)=S | 71 ± 1 | 21 ± 1 |  |
| C1CS[C-]2[OH+][SiH2]CC2C1 | 72 ± 1 | 53 ± 1 |  |
| C=CCC(C[SiH3])C(=O)S | 77 ± 1 | 20 ± 1 |  |
| [SiH3]CC1CCCOC1=S | 81 ± 1 | 16 ± 1 | [1,3] shift of a group |

C=CC(O)C(=O)CSC

| product | barrier (kcal/mol) | reaction energy (kcal/mol) | kind |
|---|---|---|---|
| C=CC(O)C(=C)O.C=S | 50 ± 1 | 38 ± 1 |  |
| CC1C(O)C([O-])=C[S+]1C | 59 ± 1 | 13 ± 1 |  |
| C/C=C\O.CSC=C=O | 71 ± 1 | 26 ± 1 |  |
| CSCC(=O)C(C)C=O | 73 ± 1 | -10 ± 1 |  |
| C#C.CSC/C(O)=C/O | 75 ± 1 | 46 ± 1 | loss of acetylene |
| C=C=CC(=O)CSC.O | 80 ± 1 | 21 ± 1 | loss of water |
| C=CC=O.CSCC=O | 98 ± 1 | 18 ± 1 |  |

C=C(F)/N=C(\C#CC)C(C)=O

| product | barrier (kcal/mol) | reaction energy (kcal/mol) | kind |
|---|---|---|---|
| CC(=O)C1=C=C(C)CC(F)=N1 | 34 ± 1 | 5 ± 1 | ring closure (ring of 6) |

CC#CC(O)O.CP1CCC1=S

| product | barrier (kcal/mol) | reaction energy (kcal/mol) | kind |
|---|---|---|---|
| CC(=C=C(O)O)C1(S)CCP1C | 28 ± 1 | -21 ± 1 | addition |

C=CCC(=O)[C@H](Cl)[SiH2][C@@H](C)O

| product | barrier (kcal/mol) | reaction energy (kcal/mol) | kind |
|---|---|---|---|
| C=CCC(=O)C(Cl)[SiH2]C=C.O | 68 ± 1 | 10 ± 1 | loss of water |
| C[C@@H](O)[SiH2][C@@H](Cl)[C@@H]1C=CCO1 | 70 ± 2 | 5 ± 1 |  |
| C.C=CCC(=O)C(Cl)[SiH2]C=O | 90 ± 2 | 17 ± 1 | loss of methane |